Computed reactions, easiest found (gas phase, electronic energies; products apart; closed-shell steps only; machine-learned potential)

Reactions of C/C(=C\CO)C(C)(C)S

| product | barrier (kcal/mol) | reaction energy (kcal/mol) | kind |
|---|---|---|---|
| CC1(C)SC1(C)CCO | 52.2 ± 0.7 | -6.8 ± 0.6 |  |
| C/C=C\CO.CC(C)=S | 78.0 ± 0.6 | 20.0 ± 0.6 |  |

Reactions of CC/C(=C/NC)CF

| product | barrier (kcal/mol) | reaction energy (kcal/mol) | kind |
|---|---|---|---|
| C=C(/C=N/C)CC.F | 24.4 ± 0.6 | 3.3 ± 0.6 | loss of hydrogen fluoride |

Reactions of CCP(N)C(=N)CC=O

| product | barrier (kcal/mol) | reaction energy (kcal/mol) | kind |
|---|---|---|---|
| C=CO.CCP(N)C#N | 35.1 ± 0.6 | 11.0 ± 0.6 |  |
| CCC1CC(=N)P(N)O1 | 63.6 ± 0.7 | -23.2 ± 0.6 |  |
| CC=O.CCP(N)C#N | 78.7 ± 0.7 | 1.7 ± 0.6 | loss of acetaldehyde |

Reactions of CNC(C)P(C)[SiH2]C

| product | barrier (kcal/mol) | reaction energy (kcal/mol) | kind |
|---|---|---|---|
| C/C=N/C.C[SiH2]PC | 63.7 ± 2.1 | 17.0 ± 0.6 |  |
| C=CP(C)[SiH2]C.CN | 67.1 ± 0.6 | 18.8 ± 0.6 | loss of methylamine |
| CNP(C)C(C)[SiH2]C | 74.1 ± 0.6 | -9.8 ± 0.6 |  |

Reactions of C#CC/C=[NH+]/[B-](F)(F)F

| product | barrier (kcal/mol) | reaction energy (kcal/mol) | kind |
|---|---|---|---|
| C#CCC(F)NB(F)F | 43.5 ± 0.6 | 14.5 ± 0.6 | [1,3] shift of a group |
| C#N.C=C=C.FB(F)F | 55.0 ± 0.6 | 32.1 ± 0.6 |  |
| F[B-](F)(F)/[NH+]=C/C1C=C1 | 69.4 ± 0.7 | 16.1 ± 0.6 |  |
| C=C=C/C=[NH+]/[B-](F)(F)F | 73.8 ± 0.6 | -4.0 ± 0.6 | [1,3] shift of a group |

Reactions of CO/N=C(\C)[C@@H](C)[C@@H](C)O

| product | barrier (kcal/mol) | reaction energy (kcal/mol) | kind |
|---|---|---|---|
| C=CC(C)/C(C)=N/OC.O | 73.9 ± 0.7 | 18.0 ± 0.7 | loss of water |
| C.CO/N=C(\C)C(C)C=O | 91.5 ± 0.7 | 13.8 ± 0.7 | loss of methane |